Ring closure (ring of 5), calculated (gas phase, electronic energies; closed-shell steps only)

(reaction energy, barrier; eV)
C=CC(=O)C(=S)C=C → C=CC1=[O+]CC=C1[S-]: +0.59 ± 0.09, 1.49 ± 0.03
C/C=N\NC=N → CC1[N-]NC=[NH+]1: +0.89 ± 0.02, 1.45 ± 0.02
C=CC1=CC=CC1N → N[C@H]1C2=CC[C@@H]1C=C2: +2.53 ± 0.02, 3.38 ± 0.03
C=COC1=C=NCC1 → C1=[O+][C-]2CCN=C2C1: -1.38 ± 0.09, 0.30 ± 0.09
C=CNC(C)(C)C=S → CC1(C)[NH+]=CCC1[S-]: +0.40 ± 0.02, 0.94 ± 0.02